Computed reactions, easiest found (gas phase, no zero-point energy; reactants and products apart; closed-shell steps only; machine-learned potential)

product, barrier, reaction energy (kcal/mol)

CO[C@](C)(O)[C@@](C)(N)CP
CC(=O)C(C)(N)CP.CO	41.8 ± 0.7	11.5 ± 0.7  (loss of methanol)
C=C(O)C(C)(N)CP.CO	68.5 ± 0.7	21.3 ± 0.7  (loss of methanol)
C=P.CO[C@](C)(O)[C@@H](C)N	81.4 ± 0.8	21.6 ± 0.7
C.COC(=O)C(C)(N)CP	83.5 ± 0.7	-3.5 ± 0.7  (loss of methane)
CC(N)CP.COC(C)=O	84.3 ± 0.7	-1.1 ± 0.7
C.COC(C)(O)C(=N)CP	88.0 ± 2.1	14.9 ± 0.7  (loss of methane)
C=C(OC)C(=O)SC
COC(=C=O)CSC	59.7 ± 0.6	27.1 ± 0.6  ([1,3] shift of a group)
C=S.COC(C)=C=O	61.5 ± 0.6	52.5 ± 0.6
CCC1(OC)SC1=O	83.5 ± 0.6	7.8 ± 0.6
C=C=C(O)SC.C=O	84.1 ± 0.6	50.4 ± 0.6  (loss of formaldehyde)
C=C(C=O)OC.C=S	123.9 ± 0.6	39.2 ± 0.6
COCC(S)(C=O)OC
COC[C@]1(OC)S[C@@H]1O	34.8 ± 0.6	1.6 ± 0.6
COC[C@]1(OC)S[C@H]1O	40.0 ± 0.7	0.8 ± 0.6
C=O.COC/C(S)=C/O	56.9 ± 0.6	11.8 ± 0.6  (loss of formaldehyde)
COCC1(OC)SC1=O.[H][H]	62.1 ± 0.7	30.0 ± 0.6  (loss of hydrogen)
C[C@]12CC[C@H](Br)[C@H](CO1)C2
Br.C[C@]12CC=C[C@H](CO1)C2	55.0 ± 0.7	22.4 ± 0.7  (loss of hydrogen bromide)
C=C1CC[C@H](Br)[C@H](CO)C1	67.6 ± 0.7	12.1 ± 0.7
CC1=CC[C@H](Br)[C@H](CO)C1	71.2 ± 0.7	9.3 ± 0.7
CC1=C[C@@H](CO)[C@@H](Br)CC1	84.3 ± 0.7	10.8 ± 0.7
C[C@H]1CC[C@H](Br)[C@H](C=O)C1	86.7 ± 2.1	2.2 ± 0.7
C=C1C[C@H]([C@@H](Br)CC)CO1	109.1 ± 0.7	19.8 ± 0.7
C=C1CC[C@H](Br)[C@@H](C)CO1	109.2 ± 0.7	20.4 ± 0.7
CC[C@H](Br)[C@H]1C=C(C)OC1	113.4 ± 0.7	15.9 ± 0.7
NCC1NS1.S=C(Cl)N1CO1
Cl[C@H](SNC[C@@H]1NS1)N1CO1	44.3 ± 0.8	-6.7 ± 0.8  (addition)
C1[SiH2]S1.CC(C)C(O)Br
CC(C)C=O.SC[SiH2]Br	15.5 ± 0.6	-23.4 ± 0.6
CS[SiH2]OC(Br)C(C)C	21.3 ± 0.6	-51.0 ± 0.6
CC(C)[C@H](Br)O[Si@H]1CS1.[H][H]	31.2 ± 0.6	-20.3 ± 0.6
CS[SiH2]C(O)(Br)C(C)C	64.8 ± 0.6	-25.2 ± 0.6
F/C(=N/C(Cl)=C1CC1)C1=CC1
FC(/N=C(/Cl)C1=CC1)C1=CC1	52.1 ± 0.8	21.0 ± 0.8  ([1,5] hydrogen shift)
CC=C=CC1(CO)CO1
C/C=C1/C=C(CO)CO1	50.7 ± 0.4	-37.6 ± 0.4  ([1,3] shift of a group)
C/C=C/C=C1\CO1.C=O	52.5 ± 0.5	16.6 ± 0.4  (loss of formaldehyde)
C#CC(C)CC(=O)CO	60.8 ± 0.4	-22.9 ± 0.4
CCC1=CC2(CO1)CO2	62.9 ± 0.4	-24.9 ± 0.4
CC=C=C=C(CO)CO	69.9 ± 0.4	-1.0 ± 0.4